Isomers, calculated energies in eV (gas phase, electronic energies; best shapes found; machine-learned potential, ±0.016 eV)

| isomer | energy |
|---|---|
| C=Cc1cc(C)on1 | 0.00 |
| C=C=CC1=NOCC1 | 1.55 |
| C=C=C/C(C=C)=N/O | 2.12 |
| C#CCO/N=C/C=C | 2.68 |
| C#CCC/C=C/N=O | 2.82 |
| C=C=CC(C=C)N=O | 3.00 |

| isomer | energy |
|---|---|
| C[C@@]1(O)OCC(=O)[C@@H]1O | 0.00 |
| CC(=O)C(O)C(=O)CO | 0.07 |
| C[C@@]1(O)OCC(=O)[C@H]1O | 0.12 |
| C/C(O)=C(\O)C(=O)CO | 0.16 |
| CC(=O)/C(O)=C(\O)CO | 0.20 |
| CC(=O)C(O)/C(O)=C\O | 0.55 |
| C=C(O)C(O)C(=O)CO | 0.64 |
| C[C@]1(O)[C@H](O)C(=O)[C@@H]1O | 0.88 |
| C[C@@]1(O)O/C(=C\O)[C@H]1O | 1.17 |
| C=C1O[C@@](O)(CO)[C@H]1O | 1.26 |